Retro-[4+2] cycloaddition, calculated barrier and reaction energy (gas phase, no zero-point energy; products apart; closed-shell steps only)

(barrier, reaction energy; kcal/mol)
CC1CNOC=C1CF>>C/C=C(/C=O)CF.C=N  29.6 ± 0.7  -8.0 ± 0.6
CC1=C[C@H]2CC[C@]1(C)C2>>C=C.CC1=C(C)CC=C1  48.0 ± 0.4  30.0 ± 0.4
CC(Br)c1nn(C)o[nH]o1>>C/N=N/C(=O)C(C)Br.N=O  14.8 ± 0.8  -18.6 ± 2.1
CC1(N)CCC(N)=NC1>>C=C(C)N.C=NC(=C)N  71.5 ± 0.6  49.2 ± 0.6
SC1C=CSNC1>>C=N.S=C/C=C\S  46.2 ± 0.6  27.9 ± 0.5
CC[C@H]1CC=NO[C@H]1Cl>>C=CN=O.CC/C=C\Cl  69.9 ± 0.6  50.9 ± 0.7
CCCC[C@H]1OC=NO[C@@H]1C>>C/C=C/CCCC.O=CN=O  63.4 ± 0.8  44.6 ± 2.1
CC1=C=NSCN1C>>C=NC.CC#CN=S  39.4 ± 0.6  37.1 ± 2.1
OC1=NCCNC1>>C=N.C=NC(=C)O  64.4 ± 0.5  46.3 ± 0.5
CN1CC(=N)N=C(F)O1>>C=NC.N=C=NC(=O)F  31.4 ± 0.7  -12.5 ± 0.7